Calculated reactions, lowest barriers found (gas phase, electronic energies; ±0.5 kcal/mol)

From CB/C(=C\N)NO
→ C[BH-](O)C(=N)C=[NH2+]: barrier 21.1 kcal/mol; energy change -29.8 kcal/mol
→ CB/C(CN)=N\O: barrier 55.7 kcal/mol; energy change -1.2 kcal/mol